Isomers, calculated energies in kcal/mol (gas phase, electronic energies; best shapes found; ±0.6 kcal/mol)

| isomer | energy |
|---|---|
| C#CS[C@@H](C)[C@@H](C)C(C)=O | 0 |
| C#CS[C@@H](C)[C@@H](C)C(=C)O | 11 |
| C[C@@H]1S[C]CC=C(O)[C@@H]1C | 23 |

| isomer | energy |
|---|---|
| C/C=C1\NCN=C1F | 0 |
| C=CC1=C(F)NCN1 | 19 |
| C=C[C-]([NH+]=C)C(=N)F | 29 |
| FC12CC=C1NCN2 | 36 |
| C=C[C-]1[NH2+]CN=C1F | 41 |

| isomer | energy |
|---|---|
| C=N/C=C1\SCSS1 | 0 |
| C=NC(=C=S)CSS | 21 |
| C=N[C]C1SCSS1 | 31 |
| C=NC#CSCSS | 36 |
| C=NC#CSSCS | 37 |
| CN=C=[C-]/[S+]=C\SS | 59 |

| isomer | energy |
|---|---|
| CC(=P)/N=C\Br | 0 |
| C=C1PNC1Br | 1 |
| C/C(=C\Br)N=P | 1 |
| C[C@@]12PN1[C@@H]2Br | 16 |

| isomer | energy |
|---|---|
| CC(=N)CCC(C)(O)C=O | 0 |
| CC1(CO)CCC(=N)CO1 | 3 |
| CCC1(C)COC(=N)CO1 | 3 |
| COC(C)(CO)CCC#N | 8 |
| CCC(C)(CO)OCC#N | 10 |

| isomer | energy |
|---|---|
| C[SiH2]OCCC(=N)P | 0 |
| C[SiH2]C(=N)CCOP | 20 |
| C[SiH2]C1(P)CCON1 | 55 |